Calculated reactions (gas phase, electronic energies; relative to separate molecules; closed-shell steps only; machine-learned potential)

product, barrier (kcal/mol)

CC#CC1(SC)CCOC1
C=S.CC=C=C1CCOC1	44 ± 1
C=C=C=C1CCOC1.CS	68 ± 1  (loss of methanethiol)
C=CC(C#CC)(CO)SC	84 ± 1

C=COC(=C)C1CC=N1
C=COC1=CCC=NC1	42 ± 2  ([1,3] shift of a group)
C=C1O[C@H](C)N2C=C[C@H]12	48 ± 1
C#CC1CC=N1.CC=O	61 ± 1  (loss of acetaldehyde)
C=CO[C@H]1CN2C=C[C@H]12	78 ± 1

CCC1C=NC(=O)C1=O
C=C.O=C1C=CNC1=O	59 ± 1  (loss of ethylene)
C=C.O=C1N=CC=C1O	60 ± 1  (loss of ethylene)
CC/C(C=O)=C/N=C=O	66 ± 2
C/C=C/C=N\C(=O)C=O	71 ± 1
CCC1=CN=C(O)C1=O	89 ± 1  ([1,5] hydrogen shift)
O=C1[C@H]2C=N[C@]1(O)CC2	89 ± 1

CCCC(O)(O)C(=O)S
CCCC(O)(O)C(O)=S	34 ± 1  ([1,3] hydrogen shift)
CCCC(=O)C(=O)S.O	45 ± 1  (loss of water)
O=C1CCCC1(O)O.S	72 ± 1  (loss of hydrogen sulfide)

O=C1CC(Br)=C(S)C1(O)Cl
Cl.O=C1CC(Br)=C(S)C1=O	29 ± 1  (loss of hydrogen chloride)
Cl.O=C1C=C(Br)C(S)=C1O	36 ± 1  (loss of hydrogen chloride)
O=C1C[C@H](Br)[C@@]2(S)O[C@@]12Cl	69 ± 1
O.O=C1C=C(Br)C(S)=C1Cl	72 ± 1  (loss of water)
OC1=CC(Br)=C(S)C1(O)Cl	79 ± 1  ([1,3] hydrogen shift)

CCNC#CNO
CCN[C]C#N.O	27 ± 1  (loss of water)
CCNC(O)=C=N	34 ± 1  ([1,3] shift of a group)
CCN=C=C=N.O	37 ± 1  (loss of water)
C/C=[NH+]/[C-]=C/NO	46 ± 1  ([1,4] hydrogen shift)
CC[NH+]=C=CN[O-]	51 ± 1  ([1,3] hydrogen shift)
CCN[C]/C=N\O	54 ± 1  ([1,2] hydrogen shift)
CC/N=C\[C]NO	68 ± 1  ([1,2] hydrogen shift)

C#COC(CC)ON
C/C=C/ON.C=C=O	29 ± 1  (loss of ketene)
CCC(C=C=O)ON	36 ± 1  ([1,3] shift of a group)

C[C@]12CN1OPC(=N)[C@H]2O
CC12CN1[PH](=O)C(=N)C2O	40 ± 2  ([1,2] shift of a group)
C=N[C@@]1(C)OPC(=N)[C@H]1O	43 ± 1
C=[N+]=C(C)C(O)C(=N)P[O-]	44 ± 1
CC12C[NH+]1OP=C([NH-])C2O	48 ± 1  (hydrogen shift)
C[C@]12CN1OP[C@@]1(N)O[C@H]12	50 ± 1

C=CNC1=CCCC1Cl
C/C=N/C1=CCCC1Cl	67 ± 1  ([1,3] hydrogen shift)
C/C=[NH+]\[C-]1C=CCC1Cl	72 ± 1  ([1,6] hydrogen shift)
C=C/N=C1/CCCC1Cl	76 ± 1  ([1,3] hydrogen shift)
C=CN=C=CCCCCl	108 ± 1
ClC1CCC2=C1NCC2	113 ± 1

NNC1=NCC(F)SC1
C=NC(=C)NN.FC=S	58 ± 1  (retro-[4+2] cycloaddition)
F.NNC1=NC=CSC1	59 ± 1  (loss of hydrogen fluoride)
NN/C(CS)=N/C=C/F	76 ± 2
C=C(NN)NCC(F)=S	79 ± 1
CSC(F)CN=C=NN	97 ± 1

C/N=N\C(C)F.N=CC(N)CO
C/C(F)=N\N(C)[C@H](N)[C@@H](N)CO	34 ± 1  (addition)

NO[C@H]1CC(=O)C[C@H](CO)O1
NO[C@H]1CC(O)=C[C@H](CO)O1	70 ± 1  ([1,3] hydrogen shift)
C=C1CC(=O)CC(ON)O1.O	81 ± 1  (loss of water)
C=O.NOC1CC(=O)CCO1	117 ± 1  (loss of formaldehyde)